Lowest calculated barriers found (gas phase, electronic energies; reactants and products apart; closed-shell steps only)

[SiH3]C1CC=C1Cl
- C=C/C(Cl)=C\[SiH3]: barrier 32.8 ± 0.5 kcal/mol; ΔE = -9.5 ± 0.4 kcal/mol  (ring opening)
- Cl[C@@]12CC[C@@H]1[SiH2]2: barrier 55.8 ± 0.4 kcal/mol; ΔE = 10.0 ± 0.4 kcal/mol
- [SiH3][C@@]12C[C@@H]1[C@@H]2Cl: barrier 77.1 ± 2.0 kcal/mol; ΔE = 13.7 ± 0.4 kcal/mol
- ClC1=CC=C1.[SiH4]: barrier 85.5 ± 0.5 kcal/mol; ΔE = 67.5 ± 0.4 kcal/mol
- [H][H].[SiH3]C1=CC=C1Cl: barrier 92.0 ± 0.4 kcal/mol; ΔE = 67.8 ± 0.4 kcal/mol  (loss of hydrogen)

C=CC(=N/C)/N=C/NC
- C=C/C(N=C)=N/CNC: barrier 40.6 ± 0.6 kcal/mol; ΔE = 18.1 ± 0.6 kcal/mol  ([1,5] hydrogen shift)

FC1CCC2=C(CC2)C1
- C=C1CCC(F)CC1=C: barrier 35.9 ± 0.6 kcal/mol; ΔE = -8.7 ± 0.6 kcal/mol  (ring opening)
- C1=CC2=C(CC1)CC2.F: barrier 60.3 ± 0.6 kcal/mol; ΔE = 16.1 ± 0.6 kcal/mol  (loss of hydrogen fluoride)
- C=C1CCC1C/C=C\F: barrier 94.8 ± 0.7 kcal/mol; ΔE = 22.3 ± 0.6 kcal/mol

CN1NCCC1N=O
- C/N=N/CC/C=N\O: barrier 18.7 ± 0.6 kcal/mol; ΔE = -12.3 ± 0.6 kcal/mol
- C=NNCC/C=N/O: barrier 42.5 ± 0.6 kcal/mol; ΔE = -10.6 ± 0.6 kcal/mol
- C/N=[NH+]/[CH-]C/C=N\O: barrier 42.9 ± 0.6 kcal/mol; ΔE = 8.6 ± 0.6 kcal/mol
- CN1NCC/C1=N\O: barrier 60.4 ± 0.6 kcal/mol; ΔE = -22.4 ± 0.6 kcal/mol  ([1,3] hydrogen shift)
- C=NC(CCN)N=O: barrier 71.7 ± 0.6 kcal/mol; ΔE = -9.0 ± 0.6 kcal/mol

C=C(C)OC=N.N[C@@H]1[C@H]2CON12
- CC(C)(N[C@@H]1[C@H]2CON21)OC=N: barrier 55.5 ± 0.8 kcal/mol; ΔE = -21.6 ± 0.8 kcal/mol  (addition)
- C[C@H](CN[C@@H]1[C@H]2CON21)OC=N: barrier 63.6 ± 0.9 kcal/mol; ΔE = -16.7 ± 0.8 kcal/mol  (addition)

CC1=C=C(C)C(C)NO1
- CC#CC(C)=O.CC=N: barrier 13.1 ± 0.7 kcal/mol; ΔE = -34.7 ± 0.7 kcal/mol  (retro-[4+2] cycloaddition)

N=C1OC[SiH2]CC1O
- N[C@@]12OC[SiH2]C[C@H]1O2: barrier 56.3 ± 0.6 kcal/mol; ΔE = 45.4 ± 0.6 kcal/mol
- C[Si@@H]1C[C@@H](O)C(=N)O1: barrier 60.3 ± 0.6 kcal/mol; ΔE = -47.0 ± 0.6 kcal/mol
- N#CC(O)C[SiH2]CO: barrier 63.7 ± 0.6 kcal/mol; ΔE = 8.0 ± 0.6 kcal/mol
- N=C1C=C[SiH2]CO1.O: barrier 66.7 ± 0.6 kcal/mol; ΔE = 13.9 ± 0.6 kcal/mol  (loss of water)
- C[SiH2]COC(=N)C=O: barrier 96.0 ± 0.6 kcal/mol; ΔE = 7.6 ± 0.6 kcal/mol

CCC(C)=N.O=C1CN=C1Br
- C=C(CC)NC1(O)CN=C1Br: barrier 20.0 ± 0.8 kcal/mol; ΔE = -8.6 ± 0.8 kcal/mol  (addition)
- CC/C(C)=N/C(=O)C/N=C/Br: barrier 21.6 ± 0.8 kcal/mol; ΔE = -32.2 ± 0.8 kcal/mol
- C/C=C(\C)NN1CC(=O)C1Br: barrier 45.3 ± 0.8 kcal/mol; ΔE = 5.7 ± 0.8 kcal/mol  (addition)